Lowest calculated barriers found (electronic energies, gas phase; machine-learned potential)

From B/C(=C/C=C)NC
  C=C[C@@H]1B[C@H]1NC   Ea = 1.60 ± 0.02 eV   ΔE = 1.16 ± 0.02 eV
  BC(=N)/C=C\CC   Ea = 2.85 ± 0.02 eV   ΔE = -0.06 ± 0.02 eV
  BC(/C=C/C)=N\C   Ea = 2.88 ± 0.02 eV   ΔE = 0.19 ± 0.02 eV

* * *

From FC1=CON1
  N=C(F)C=O   Ea = 0.79 ± 0.09 eV   ΔE = -3.08 ± 0.02 eV
  FC1[C]ON1   Ea = 2.59 ± 0.02 eV   ΔE = 1.40 ± 0.02 eV